Calculated reactions, lowest barriers found (gas phase, electronic energies; relative to the pair in contact; products in contact; ±0.6 kcal/mol)

reaction, barrier, reaction energy (kcal/mol)
COC(=O)C1=CC1.[Br-] >> [CH2-]/C(=C/Br)C(=O)OC  34.7  13.7
COC(=O)C1=CC1.[Br-] >> [CH-]=C(CBr)C(=O)OC  35.1  20.0
COC(=O)C1=CC1.[Br-] >> [CH2-]/C(=C\Br)C(=O)OC  44.3  8.9
COC(=O)C1=CC1.[Br-] >> CBr.O=C([O-])C1=CC1  65.6  13.4
O=C(O)C1=CC1.[Br-] >> [O-]C(O)=C=CCBr  25.3  9.1
O=C(O)C1=CC1.[Br-] >> C=C/C(Br)=C(\[O-])O  34.1  -13.2
O=C(O)C1=CC1.[Br-] >> [CH2-]/C(=C/Br)C(=O)O  34.4  13.3
O=C(O)C1=CC1.[Br-] >> [CH2-]/C(=C\Br)C(=O)O  42.2  7.8